Calculated reaction energies (gas phase, electronic energies; reactants and products apart; closed-shell steps only)

Reactions of N[C@]1(S)CC[C@H](F)S1
→ NC(=S)CCC(F)S: ΔE = 0.4 ± 0.6 kcal/mol
→ [NH3+][C@]1([S-])CC[C@H](F)S1: ΔE = 19.9 ± 0.6 kcal/mol
→ N=C1CCC(F)S1.S: ΔE = 11.7 ± 0.6 kcal/mol
→ F.N=C(S)CCC=S: ΔE = 23.6 ± 0.6 kcal/mol
→ N=C(S)CCC(F)S: ΔE = 11.7 ± 0.6 kcal/mol
Reactions of C/N=C(/C)C(S)CC(C)(C)C
→ C=N/C(C)=C\CC(C)(C)C.S: ΔE = 18.1 ± 0.8 kcal/mol
→ C.C/N=C1\SC1CC(C)(C)C: ΔE = 17.1 ± 0.8 kcal/mol
→ C=C(S)/C(C)=N\C.CC(C)C: ΔE = 20.7 ± 0.8 kcal/mol
→ C.C/N=C1\CC(C)(C)CC1S: ΔE = -0.5 ± 0.8 kcal/mol
Reactions of COC1=C2OC2=NSC1
→ COC1=C2C([O-])=N[S+]2C1: ΔE = -16.9 ± 0.7 kcal/mol
→ COC1=C([O-])C#[N+]SC1: ΔE = -14.7 ± 2.1 kcal/mol
→ C=C(OC)C(=O)C#[N+][S-]: ΔE = -49.9 ± 0.6 kcal/mol
Reactions of B/C(=C\C)CN
→ C[C@H]1B[C@H]1CN: ΔE = 16.8 ± 0.4 kcal/mol
→ [BH2-]=C(C=C)C[NH3+]: ΔE = 25.5 ± 0.4 kcal/mol
Reactions of C[C@@]12N[C@@H](CS1)N2
→ CC1=NC(CS)N1: ΔE = -1.2 ± 0.5 kcal/mol
→ CC(=N)SCC=N: ΔE = -11.3 ± 0.5 kcal/mol
→ C=C1NC(CS)N1: ΔE = 8.0 ± 0.5 kcal/mol
→ CC(=N)/[NH+]=C\C[S-]: ΔE = 27.5 ± 0.5 kcal/mol
→ CSC1(C)N=CN1: ΔE = 4.6 ± 0.5 kcal/mol
Reactions of C/C(Br)=C(\N)F.O=c1[nH]c(F)co1
→ C[C@](Br)(C(=N)F)[C@]1(O)NC(F)=CO1: ΔE = -2.6 ± 0.9 kcal/mol
→ C[C@](Br)(C(=N)F)[C@@]1(F)COC(=O)N1: ΔE = -43.6 ± 0.9 kcal/mol
→ C[C@](Br)(C(=N)F)[C@]1(F)COC(=O)N1: ΔE = -44.7 ± 0.9 kcal/mol
→ C[C@](Br)(C(=N)F)[C@H]1OC(=O)N[C@@H]1F: ΔE = -45.3 ± 0.9 kcal/mol
Reactions of O=C1OCC(Cl)CS1
→ O=C1OCC(CCl)S1: ΔE = -5.8 ± 0.6 kcal/mol
→ O=C1OC(CCl)CS1: ΔE = -6.5 ± 0.6 kcal/mol
→ C=C(Cl)CSC(=O)O: ΔE = 3.5 ± 0.6 kcal/mol
→ O=COCC(Cl)C=S: ΔE = 19.0 ± 0.6 kcal/mol
→ O=CSCC(Cl)C=O: ΔE = 14.2 ± 0.6 kcal/mol
→ C=C(Cl)COC(O)=S: ΔE = 19.3 ± 0.6 kcal/mol
Reactions of NC[C@H]1OCC[C@H]1Br
→ NCC1(Br)CCCO1: ΔE = -7.2 ± 0.6 kcal/mol
→ Br.NCC1C=CCO1: ΔE = 20.2 ± 0.6 kcal/mol
→ NC[C@@H]1C[C@H](Br)CO1: ΔE = -0.8 ± 0.6 kcal/mol
→ N/C=C\C(Br)CCO: ΔE = 2.5 ± 0.6 kcal/mol
→ NC/C=C(/Br)CCO: ΔE = 12.2 ± 0.6 kcal/mol